Easiest reactions found, calculated (gas phase, electronic energies; products apart; closed-shell steps only; ±3 kJ/mol)

reaction, barrier, reaction energy (kJ/mol)
C[C@]1(N)N([SiH3])CO[C@@]1(F)Br -> CC(=N)C(F)(Br)OCN[SiH3] | 277 | +38
C[C@]1(N)N([SiH3])CO[C@@]1(F)Br -> CC(=N)N([SiH3])COC(F)Br | 357 | +25
C[C@]1(N)N([SiH3])CO[C@@]1(F)Br -> C.N=C1N([SiH3])COC1(F)Br | 417 | +43